Loss of ketene: 5 computed examples (gas phase, electronic energies; products apart; closed-shell steps only; ±0.6 kcal/mol)

(reaction energy, barrier; kcal/mol)
C=C(O)C1(SC)CNC1>>C=C=O.CSC1CNC1  20  87
C=C(O)C(=O)C(=N)NC>>C=C=O.CNC(=N)C=O  22  106
C=COC(=S)C(=C)CC>>C=C=O.CCC(C)=C=S  19  65
C=C(O)N(O)C(N)F>>C=C=O.NC(F)NO  12  74
C=C(O)OC1(N)CCS1>>C=C=O.NC(=O)CCS  -12  15